[R]CC(=O)OCOC: computed barriers against R (electronic energies, gas phase; closed-shell steps only; lowest routes found)

R = methylsulfonyloxy: COCOC(=O)COS(C)(=O)=O → COCO.CS(=O)(=O)OC=C=O

barrier, kcal/mol
COCOC(=O)CB(O)O → COCO.O=C=CB(O)O: 74.0 ± 0.7
COCOC(C)=O → C=C=O.COCO: 76.4 ± 0.3
COCOC(=O)CCCO → COCO.O=C=CCCO: 77.0 ± 0.4
COCOC(=O)CON=O → COCO.O=C=CON=O: 77.6 ± 0.7
COCOC(=O)COS(C)(=O)=O → COCO.CS(=O)(=O)OC=C=O: 80.0 ± 0.8